Loss of propene, calculated reaction energy (gas phase, no zero-point energy; products apart; closed-shell steps only; machine-learned potential, ±2 kJ/mol)

reaction energy in kJ/mol
C=CCC([BH2-]C)C#[O+] | C=CC.CBC=C=O | -80
C=CCC(N)(C#N)COC | C=CC.COCC(=N)C#N | +88
C=C(CN)OCCC | C=CC.CC(=O)CN | +19
C=CCC(N)(O)C#N | C=CC.N#CC(=N)O | +61
C=CCC(C)(N)C#N | C=C(N)C#N.C=CC | +96
CC#C/C(CC(C)C)=N/C | C=C(C#CC)NC.C=CC | +107
CC1=[BH-]C/1=[S+]/C(C)C | C/C=[BH-]/C#[S+].C=CC | +163
CC#CC(N)(C#N)CCC | C=CC.CC#CC(N)=C=N | +208
CCCC(N)(N)C#N | C=CC.N=C=C(N)N | +229
CC(C)C(C)(N)C#N | C=CC.CC(N)=C=N | +229
CC#C/C(CC(C)C)=N/C | C=CC.CC#C/C(C)=N/C | +103
C=C(C)C(N)(C#N)CB(O)O | C=CC.N#CC(=N)CB(O)O | +77